Computed reactant, transition state and product (gas phase, electronic energies; from a machine-learned potential, ±0.6 kcal/mol)

CC(O)(O)N=C=C(O)F → CC(=O)O.N#CC(O)F (loss of acetic acid)

Start (Å)
C 1.587 -0.748 -1.425
C 0.210 -0.264 -1.049
O -0.370 0.306 -2.175
O -0.569 -1.329 -0.591
N 0.367 0.820 -0.035
C -0.185 0.717 1.056
C -0.777 0.655 2.227
O -2.043 1.047 2.463
F -0.137 0.141 3.289
H 2.100 -1.115 -0.540
H 2.150 0.069 -1.866
H 1.480 -1.555 -2.145
H -1.315 0.372 -2.012
H -0.984 -1.091 0.247
H -2.035 1.848 2.997

Saddle point (Å), 14.8 kcal/mol above the start
C 1.553 -0.760 -1.409
C 0.177 -0.308 -1.039
O -0.463 0.316 -2.051
O -0.551 -1.087 -0.292
N 0.655 1.163 0.047
C 0.062 1.060 1.073
C -0.843 0.364 1.888
O -2.104 0.824 2.073
F -0.316 -0.169 3.019
H 2.096 -1.045 -0.514
H 2.076 0.037 -1.927
H 1.459 -1.625 -2.064
H -1.405 0.292 -1.852
H -0.798 -0.621 0.668
H -2.122 1.431 2.821

Product (Å), -45.3 kcal/mol from the start
C 1.393 -0.833 -1.628
C -0.097 -0.790 -1.529
O -0.664 -0.358 -2.669
O -0.752 -1.093 -0.561
N 1.015 1.649 0.657
C 0.259 1.081 1.322
C -0.746 0.382 2.163
O -1.837 1.166 2.422
F -0.110 0.025 3.328
H 1.807 -1.224 -0.705
H 1.767 0.174 -1.799
H 1.687 -1.454 -2.472
H -1.617 -0.351 -2.514
H -1.084 -0.516 1.657
H -1.546 2.014 2.770

Bond lengths, start to saddle to product (Å; atoms in order): C2–N5 1.49, 1.89, 3.46; O4–H14 0.96, 1.10, 2.32; C7–H14 2.65, 1.57, 1.08